Loss of methanethiol, calculated (gas phase, no zero-point energy; products apart; closed-shell steps only)

(barrier, reaction energy; kcal/mol)
CSCC(C=O)NC(C)=O>>C=C(C=O)NC(C)=O.CS  59.8 ± 0.7  15.8 ± 0.7
CSSC[C@H]1C[C@H]1F>>CS.F[C@@H]1C[C@@H]1C=S  72.5 ± 0.6  26.7 ± 0.6
CC=C=C(SC)C(C)(O)Cl>>C=CC#CC(C)(O)Cl.CS  62.5 ± 0.7  28.7 ± 0.7
C=CC(C)([SiH2]C)SC>>C=C/C(C)=[SiH]\C.CS  76.6 ± 0.6  37.9 ± 0.6
CSC(C=O)CC=O>>CS.O=C/C=C/C=O  63.8 ± 0.6  20.6 ± 0.6
CSCCC=O>>C=CC=O.CS  59.4 ± 0.4  20.9 ± 0.4
CS[C@](Cl)(CN)[C@H](N)O>>CS.NCC(Cl)C(N)=O  79.6 ± 0.7  -3.5 ± 0.6
CC/C(=C\O)C(C)(C)SC>>C=C(C)/C(=C/O)CC.CS  62.1 ± 2.1  20.2 ± 0.7
CCC(C=O)SC>>CCC=C=O.CS  71.5 ± 2.1  24.1 ± 0.5